Calculated reaction energies (gas phase, electronic energies; products apart; closed-shell steps only; ±0.6 kcal/mol)

Reactions of CC[C@@H](NC)[C@@H](C)CCN
→ C=N.CCC(NC)C(C)C: reaction energy 20.0 kcal/mol

Reactions of C#CC(C)(C)N=C=CC
→ CC(C)=C=CC(C)C#N: reaction energy -33.0 kcal/mol  ([3,3] sigmatropic shift)
→ C#CC(=C)C.CCC#N: reaction energy -8.9 kcal/mol